Lowest calculated barriers found (electronic energies, gas phase; reactants and products apart; closed-shell steps only)

reaction, reaction energy, barrier (kcal/mol)
FC1CCPCCO1>>C1=COCCPC1.F,20.4 ± 0.6,64.3 ± 0.6
FC1CCPCCO1>>C=CPCCC(O)F,9.8 ± 0.6,71.8 ± 0.6
FC1CCPCCO1>>O=CCCPCCF,8.7 ± 0.6,77.0 ± 0.6
FC1CCPCCO1>>CCPCCC(=O)F,-12.2 ± 0.6,85.8 ± 2.1
FC1CCPCCO1>>C=PCCC(F)OC,19.5 ± 0.6,95.4 ± 0.6
FC1CCPCCO1>>C=PCCOC(C)F,16.5 ± 0.6,97.2 ± 0.7
N/C=C(\Cl)CN.NC1=[NH+][C-]=CC1>>C=C(Cl)C(N)C1=CCC(N)=N1.N,-60.3 ± 0.8,6.1 ± 0.8
N/C=C(\Cl)CN.NC1=[NH+][C-]=CC1>>NC[C@@H](Cl)[C@H](N)C1=CCC(N)=N1,-77.6 ± 0.8,12.5 ± 0.8
C/C(=C\N)N=O.CCC(O)=C=S>>CCC([O-])=C=[S+]C(N)/C(C)=N/O,-8.2 ± 0.9,7.2 ± 0.8
C/C(=C\N)N=O.CCC(O)=C=S>>CC/C(O)=C(/[S-])C(C)(C=[NH2+])N=O,-6.9 ± 0.8,14.2 ± 0.8
C/C(=C\N)N=O.CCC(O)=C=S>>CCC([O-])=C=[S+]O/N=C(\C)CN,-5.2 ± 0.9,28.7 ± 0.9
C=C(C)NC(=O)N(C)S>>C=C(C)/N=C(/O)N(C)S,20.1 ± 0.6,50.7 ± 0.6
C=C(C)NC(=O)N(C)S>>CC1CSN(C)C(=O)N1,-13.2 ± 0.6,60.1 ± 2.1
C=C(C)NC(=O)N(C)S>>C=C=C.CN(S)C(=N)O,51.2 ± 0.7,73.6 ± 0.7
CNC1CC(O)(O)SS1>>C/N=C/CC(O)(O)SS,9.3 ± 0.7,30.7 ± 0.6
CNC1CC(O)(O)SS1>>CNC(CC(=O)O)SS,-12.8 ± 0.6,32.6 ± 0.6
CNC1CC(O)(O)SS1>>CNC1CC(=O)SS1.O,0.3 ± 0.6,44.3 ± 0.6
CNC1CC(O)(O)SS1>>CNC(C=C(O)O)SS,11.6 ± 0.6,59.6 ± 0.7
CNC1CC(O)(O)SS1>>CNC(C)SSC(=O)O,-11.3 ± 0.7,79.1 ± 0.6
C[C@@]1(Cl)CC=CN[C@H]1C=O>>C[C@@]1(Cl)C[C@@H]2C=N[C@H]1[C@H]2O,3.5 ± 0.7,57.9 ± 0.7
C[C@@]1(Cl)CC=CN[C@H]1C=O>>CC1(Cl)C=NC=CC1.[C-]#[O+].[H][H],34.5 ± 0.7,75.8 ± 0.7
CSC(=C=O)NNS[SiH3]>>CSC(=C=O)N=N.[SiH3]S,-0.3 ± 0.6,31.3 ± 0.7
CSC(=C=O)NNS[SiH3]>>CSC1(C=O)NNS[SiH2]1,-26.0 ± 0.7,32.8 ± 0.8
CSC(=C=O)NNS[SiH3]>>CSC(=N)C(=O)NS[SiH3],-50.9 ± 0.6,38.2 ± 2.1
CSC(=C=O)NNS[SiH3]>>CSC(=C=O)N[SiH3].N=S,14.3 ± 2.1,38.6 ± 0.7
CSC(=C=O)NNS[SiH3]>>CS/C(C=O)=N\NS[SiH3],-15.8 ± 0.6,56.4 ± 0.7
CSC(=C=O)NNS[SiH3]>>CSC1NN(S[SiH3])C1=O,-14.3 ± 0.6,67.0 ± 0.7
Cc1coc(Cl)n1.ClC=C(Cl)Cl>>CC1=N[C@@]2(Cl)O[C@@H]1C(Cl)(Cl)[C@H]2Cl,-17.1 ± 0.8,24.7 ± 0.8